Calculated reaction energies (gas phase, electronic energies; reactants and products apart; closed-shell steps only; machine-learned potential)

From CC(C)/C(CS)=C(/N)O

| product | reaction energy (kcal/mol) |
|---|---|
| CC(C)C(CS)C(=N)O | -9.4 ± 0.6 |
| CC(C)/C(CS)=C(/[NH3+])[O-] | 20.9 ± 0.6 |
| CC(C)C(CS)C(N)=O | -22.3 ± 0.6 |
| C.C/C=C(\CS)C(N)=O | -3.7 ± 0.6 |
| C.C/C=C(/CS)C(N)=O | -2.8 ± 0.6 |
| CC(C)[C@@]1([C@H](N)O)CS1 | -1.6 ± 0.6 |

---

From CC1(C=C=O)C=CC1

| product | reaction energy (kcal/mol) |
|---|---|
| C=C/C=C(\C)C=C=O | -13.8 ± 0.3 |
| C=C/C=C(/C)C=C=O | -16.2 ± 0.3 |
| C[C@@]12C=C[C@@H]1[C@@H]2C=O | 17.1 ± 0.3 |
| C[C@@]12C=C[C@@H]1C(=O)C2 | -2.1 ± 0.3 |

---

From C1=NCCCO1.C=CP(N)CC

| product | reaction energy (kcal/mol) |
|---|---|
| CCP(N)CCC1N=CCCO1 | -19.6 ± 0.8 |
| C=C(C1NCCCO1)P(N)CC | -9.3 ± 0.8 |
| CCP(N)CCC1CCOC=N1 | -26.5 ± 0.9 |

---

From CC(O)C(=O)C(C)(C)C

| product | reaction energy (kcal/mol) |
|---|---|
| CC(C)(C)C(C)(O)C=O | 3.5 ± 0.4 |
| C[C@@H]1O[C@@]1(O)C(C)(C)C | 17.0 ± 0.4 |
| CC(C)(C)[C@@]1(O)C[C@@H]1O | 24.1 ± 0.4 |

---

From C/C=N\O[C@@H](C)C#C[C@H](C)O

| product | reaction energy (kcal/mol) |
|---|---|
| CC=C=C([C@H](C)O)[C@H](C)N=O | 4.9 ± 0.8 |

---

From C[C@@H]1COS[C@@H]2NN12

| product | reaction energy (kcal/mol) |
|---|---|
| CC1COSC=[N+]1[NH-] | 4.0 ± 0.6 |
| CC(=N)COSC=N | -29.1 ± 0.6 |

---

From C[SiH]1CNC/C(=C\C=S)C1

| product | reaction energy (kcal/mol) |
|---|---|
| C[SiH]1C[NH+]2CC2(/C=C\[S-])C1 | 20.6 ± 0.7 |
| C[SiH]1CNC=C(/C=C\S)C1 | -2.3 ± 0.7 |
| C=C(C=C=S)C[SiH](C)CN | 14.9 ± 0.7 |
| C[Si@@]12CNC[C@]1(/C=C/S)C2 | 18.6 ± 0.7 |
| C[SiH]1C=C(/C=C/S)CNC1 | 2.0 ± 0.7 |
| C=C(CC=S)C[SiH](C)C=N | 15.2 ± 0.7 |

---

From C=CC/C(CC)=C(/C)CO

| product | reaction energy (kcal/mol) |
|---|---|
| CC[C@@]1(/C(C)=C\O)C[C@@H]1C | -0.7 ± 0.4 |
| C#C.C=C(CC)C(C)CO | 37.7 ± 0.4 |
| C=CC/C(=C/C)CC.C=O | 19.3 ± 0.4 |

---

From C=NC1(C)SC(=C)C1=O

| product | reaction energy (kcal/mol) |
|---|---|
| CC1=NCCC(=S)C1=O | -15.1 ± 0.6 |
| CC1=NCCC(=C=O)S1 | -12.6 ± 0.6 |
| C=NC(=C)C(=O)C(C)=S | 6.5 ± 0.6 |
| CC12N=CCC(=C1O)S2 | 38.5 ± 0.6 |

---

From CC1=C(F)C(N)O1

| product | reaction energy (kcal/mol) |
|---|---|
| CC(=O)/C(F)=C/N | -31.8 ± 0.5 |
| CC(=O)/C(F)=C\N | -32.9 ± 0.5 |
| CC#CF.NC=O | 15.8 ± 0.5 |

---

From C=C[C@@H](C=S)[C@H](C)F

| product | reaction energy (kcal/mol) |
|---|---|
| CC(F)C1=CCSC1 | -19.9 ± 0.6 |
| CC(F)C1=CSCC1 | -21.2 ± 0.6 |
| C=C/C(=C\S)C(C)F | -3.0 ± 0.6 |

---

From C[C@H]1C[C@H](CCF)C1

| product | reaction energy (kcal/mol) |
|---|---|
| C=C[C@H]1C[C@H](C)C1.F | 13.0 ± 0.6 |
| CC(C)C/C=C/CF | -3.5 ± 0.6 |